[1,3] shift of a group: 10 computed examples (gas phase, no zero-point energy; closed-shell steps only)

reaction energy, barrier in kJ/mol
C=C=C(F)N=C=NC → C=C=C=N/C(F)=N/C: +16 ± 2, 203 ± 3
CC1CNCC(=C=S)C1 → CC1CC#CSCNC1: +108 ± 3, 234 ± 3
O=CN1C(=S)C1Cl → O=C/N=C1\SC1Cl: -43 ± 2, 120 ± 2
CC(O)(F)/N=C(/O)Cl → C/C(O)=N\C(O)(F)Cl: -8 ± 2, 189 ± 2
C=C=C1C(=O)C1=S → C=C=C=C1SC1=O: -83 ± 2, 20 ± 2
C[BH2-]N(C#[S+])CCF → BN(CCF)C(C)=S: -118 ± 2, 103 ± 2
CN(C=N)C(=S)Cl → CS/C(Cl)=N/C=N: +16 ± 2, 302 ± 2
FC12COCC1=CNO2 → N=C[C@@]12COC[C@]1(F)O2: -88 ± 3, 149 ± 9
CC(C)=C(O)CN=O → C=C(O)C(C)(C)N=O: -8 ± 2, 100 ± 3
CN(C=O)C(=O)CBr → C/N=C(\CBr)OC=O: +82 ± 2, 178 ± 2